Easiest reactions found, calculated (electronic energies, gas phase; closed-shell steps only; from a machine-learned potential)

{"reactant": "C/C(=N\\O)c1ccc(N)cc1", "reactions_kcal_mol": [{"product": "CC(N=O)c1ccc(N)cc1", "barrier": 81.6, "reaction_energy": 19.5, "error": 0.8, "type": "[1,3] hydrogen shift"}, {"product": "C/C(=N\\O)C1=CCC(=N)C=C1", "barrier": 81.8, "reaction_energy": 26.1, "error": 0.8, "type": "hydrogen shift"}, {"product": "C=C([N-]O)C1C=CC(=[NH2+])C=C1", "barrier": 90.5, "reaction_energy": 70.8, "error": 2.3, "type": "[1,3] hydrogen shift"}]}